Addition: 6 computed examples (electronic energies, gas phase; relative to separate molecules; closed-shell steps only; machine-learned potential, ±0.8 kcal/mol)

barrier, reaction energy in kcal/mol
- CC1NC(=O)O1.NC(=S)C(=O)F → C[C@@H]1OC(=O)N1[C@@](O)(F)C(N)=S: 35.1, -12.0
- BOC=C.NC1=C(O)CO1 → BOCCC1(N)OCC1=O: 23.1, -44.1
- C#CPC.C=CCCP1NN1C → C=C(C/C=C\CP1NN1C)PC: 32.8, -35.3
- S=C=CCCl.Sc1c[nH]oss1 → [S-]/C(=C\CCl)[NH+]1C=C(S)SSO1: 8.3, 5.0
- CCC(C)Cl.OCC#CC=S → CC(Cl)CCC(=C=CS)CO: 62.4, -23.2
- CC1C=C1CS.CSSN(C)O → CSSN(O)C[C@@]1(CS)C[C@H]1C: 77.2, -50.2